C=NCF with 5 partners: lowest computed barriers found (gas phase, no zero-point energy; reactants and products apart; closed-shell steps only; machine-learned potential, ±0.4 kcal/mol)

borane: BF.C=NC, barrier 15.4 kcal/mol, ΔE -50.6 kcal/mol
1,3-butadiene: FCN1CC=CCC1, barrier 25.4 kcal/mol, ΔE -35.4 kcal/mol
hydroxyborane: OBF.[CH]N=C.[H][H], barrier 32.1 kcal/mol, ΔE 11.1 kcal/mol
phosphine: FCNCP, barrier 39.8 kcal/mol, ΔE -22.3 kcal/mol
hydroxylamine: NOCNCF, barrier 41.4 kcal/mol, ΔE -17.4 kcal/mol